Calculated barriers for different R in [R]C=C=C with methanol (addition) (gas phase, no zero-point energy; relative to separate molecules; closed-shell steps only; lowest routes found)

R = chloromethyl: C=C=CCCl.CO → C=CC(CCl)OC

barrier, kJ/mol
C=C=CN(C)C.CO → C=CC(OC)N(C)C: 130 ± 2
C=C=CCCl.CO → C=CC(CCl)OC: 209 ± 2
C=C=CC.CO → C=CC(C)OC: 217 ± 1
C=C=CP(C)C.CO → C=CC(OC)P(C)C: 218 ± 2
C=C=C.CO → C=CCOC: 227 ± 1
C=C=CCOC.CO → C=CC(COC)OC: 242 ± 1